Computed reactions and their energies (gas phase, no zero-point energy; relative to separate molecules; closed-shell steps only; ±0.8 kcal/mol)

reaction, reaction energy (kcal/mol)
CO[C@H](C)[C@](N)(CO)NS>>CO[C@H](C)[C@]([NH3+])(CO)[N-]S  34.5
CCCNOC.N#CN1CC1F>>CCCN(OC)C(=N)N1CC1F  -22.6